Loss of isocyanic acid: 6 computed examples (gas phase, electronic energies; closed-shell steps only; machine-learned potential, ±0.6 kcal/mol)

(barrier; kcal/mol)
CC1(N=C=O)NCCO1 | CC1=NCCO1.N=C=O | 19.2
C/C=C(/C)N(C)C(=N)O | CC/C(C)=N/C.N=C=O | 34.3
CNC(C)([SiH3])N=C=O | CNC(C)=[SiH2].N=C=O | 39.7
CC(C)OC(=S)C(N)=O | CC(C)O[C]S.N=C=O | 58.2
C[C@H](F)[C@H](/N=C/N)C(N)=O | CC(F)/C=N/CN.N=C=O | 80.9
C=CC(=O)OCC(N)=O | C=CC(=O)OC.N=C=O | 94.2